Substitution at carbon, calculated barrier and reaction energy (electronic energies, gas phase; relative to the pair in contact; products in contact; closed-shell steps only; ±0.8 kcal/mol)

(barrier, reaction energy; kcal/mol)
COC(=O)OCCCl.[F-]>>COC(=O)[O-].FCCCl  13.2  -20.0
COC(=O)OCC(C)=O.[F-]>>CC(=O)COC(=O)[O-].CF  20.2  -11.5
COC(=O)OCCN.[N-]=[N+]=[N-]>>CN=[N+]=[N-].NCCOC(=O)[O-]  20.3  -5.9
COC(=O)OCC1CCC1.[Br-]>>CBr.O=C([O-])OCC1CCC1  21.1  9.1
COC(=O)OCCF.O=N[O-]>>COC(=O)OCCON=O.[F-]  30.6  15.7
COC(=O)OCCC(C)=O.[CH2-]C#N>>CC(=O)CCOC(=O)[O-].CCC#N  43.9  -52.0
COC(=O)OCCN.[N-]=[N+]=[N-]>>COC(=O)OCCN=[N+]=[N-].[NH2-]  63.9  50.9
COC(=O)OCCN.[Cl-]>>CCl.NCCOC(=O)[O-]  66.4  7.9
COC(=O)COC(=O)OC.[Cl-]>>COC(=O)OCCl.CO[C-]=O  67.4  58.5